Calculated barriers (gas phase, electronic energies; relative to separate molecules; closed-shell steps only; machine-learned potential)

From CC(C)(C)C1(Cl)CC1=O

| product | barrier (kJ/mol) |
|---|---|
| C=C(C(=O)Cl)C(C)(C)C | 119 ± 3 |
| CC(C)(C)C1=CC1=O.Cl | 251 ± 3 |
| CC(C)(C)/C(Cl)=C/C=O | 335 ± 3 |

From C/C(O)=C(/C)C(F)(F)C(=O)O

| product | barrier (kJ/mol) |
|---|---|
| C=C(O)C1(C)C(O)(O)C1(F)F | 239 ± 3 |
| C=C1C(F)(F)[C@H](O)O[C@@]1(C)O | 342 ± 3 |
| C=C=C(C)C(F)(F)C(=O)O.O | 355 ± 3 |

From C=C=C(Br)CC(C)O

| product | barrier (kJ/mol) |
|---|---|
| C=CC(=C)Br.CC=O | 177 ± 2 |
| C=CC(=C)Br.C=CO | 240 ± 2 |
| CC1=C(Br)CC(C)O1 | 242 ± 2 |
| Br.C=C=C=CC(C)O | 245 ± 9 |
| C=C1O[C@H](C)C[C@@H]1Br | 258 ± 2 |
| C=C=C(Br)/C=C/C.O | 279 ± 2 |
| C=C=C(Br)CC=C.O | 303 ± 2 |

From NCCOC(S)C=O

| product | barrier (kJ/mol) |
|---|---|
| NCCO.O=CC=S | 161 ± 2 |
| NCC=O.O/C=C/S | 246 ± 2 |
| NCCOC=S.[C-]#[O+].[H][H] | 249 ± 2 |
| NCCO/C(S)=C/O | 292 ± 2 |
| [NH3+]C[CH-]OC(S)C=O | 298 ± 2 |

From COC(=C=O)C(C)(O)Cl

| product | barrier (kJ/mol) |
|---|---|
| COC(=C=O)C(C)=O.Cl | 85 ± 3 |
| CO/C(C(=O)O)=C(\C)Cl | 187 ± 3 |
| CO[C@H]1C(=O)O[C@]1(C)Cl | 237 ± 3 |
| COC1=C(O)OC1(C)Cl | 295 ± 3 |
| C=C(Cl)C(=C=O)OC.O | 300 ± 3 |

From C[C@]1(F)CC[C@@H]1C#N

| product | barrier (kJ/mol) |
|---|---|
| CC1=C(C#N)CC1.F | 261 ± 2 |
| CC1=CCC1C#N.F | 276 ± 2 |
| C[C@@]1(C#N)CC[C@H]1F | 408 ± 2 |

From C[C@H]1COS[C@@H]1Br

| product | barrier (kJ/mol) |
|---|---|
| Br.CC1=CSOC1 | 158 ± 2 |
| C[C@@H]1SOC[C@H]1Br | 289 ± 2 |
| CC(CO)C(=S)Br | 319 ± 2 |

From C[C@H]1/C(=N\S)[C@H]1C#CC(O)O

| product | barrier (kJ/mol) |
|---|---|
| C=C/C(C=C=CC(O)O)=N\S | 139 ± 3 |
| C[C@H]1/C(=N\S)[C@H]1C#CC=O.O | 192 ± 3 |

From CC1NN1N1ON1O

| product | barrier (kJ/mol) |
|---|---|
| CC(N)/N=N/ON=O | 72 ± 2 |
| CC1NN1/[N+]([O-])=N\O | 86 ± 9 |
| CC=N.N#N.O=NO | 117 ± 2 |
| CC1NN1/[N+]([O-])=N/O | 119 ± 9 |
| CC1NN1N(O)N=O | 161 ± 3 |

From C#CNCCl.C/C=N\N=C\Cl

| product | barrier (kJ/mol) |
|---|---|
| C=CN(/N=C/Cl)C(=C)NCCl | 156 ± 3 |
| C=CN(/C=C/NCCl)/N=C/Cl | 175 ± 3 |

From O=C1C[C@H]2N[C@@H]1[C@@H]2F

| product | barrier (kJ/mol) |
|---|---|
| N=CCC(=O)/C=C/F | 200 ± 9 |
| N[C@H]1C(=O)C=C[C@H]1F | 225 ± 2 |
| C=C(O)[C@@H]1N=C[C@H]1F | 239 ± 2 |
| CC(=O)[C@@H]1N=C[C@H]1F | 248 ± 2 |
| O[C@]12C[C@@H]3[C@@H](F)[C@H]1N32 | 312 ± 2 |
| OC1=C2N[C@H](C1)[C@H]2F | 363 ± 2 |

From C=C(C)C1=NC1.F[C@@H]1C2=C1[C@H]2Cl

| product | barrier (kJ/mol) |
|---|---|
| C=C(C[C@]12[C@H]([C@@H]1Cl)[C@H]2F)C1=NC1 | 59 ± 4 |